Loss of nitrogen, calculated barrier and reaction energy (gas phase, no zero-point energy; products apart, ions in contact; from a machine-learned potential, ±0.7 kcal/mol)

barrier, reaction energy in kcal/mol
[N-]=[N+]=NC([O-])(F)Cc1ccc([N+](=O)[O-])cc1 → N#N.O=[N+]([O-])c1ccc(C/N=C(/[O-])F)cc1: 45, -56
C=C(N=N)N=C=CCC → C=C=N/C=C/CC.N#N: 14, -54
C=N/C(N=N)=N\CCC → CCCN=C=NC.N#N: 14, -58
C=C1CC(F)=C(N=N)C1=N → C=C1CC(F)=C=C1N.N#N: 36, -12
C=C(N=N)N=C=CCC → C=C=N/C=C\CC.N#N: 14, -54